Computed reactions, easiest found (gas phase, electronic energies; ±1.7 kJ/mol)

reactant: C/C(CO)=C1\C(=O)C1(C)O
product: CC(=O)C(O)=C=C(C)CO
barrier: 61 kJ/mol
reaction energy: -104 kJ/mol